Lowest calculated barriers found (electronic energies, gas phase; products apart; closed-shell steps only; from a machine-learned potential, ±0.05 eV)

Reactions of COCc1ccc(-c2ccc(F)cc2)cc1

| product | barrier (eV) | reaction energy (eV) | kind |
|---|---|---|---|
| C=C1C=CC(c2ccc(F)cc2)=CC1.C=O | 2.80 | 1.73 | loss of formaldehyde |